Addition: 15 computed examples (gas phase, no zero-point energy; relative to separate molecules; closed-shell steps only; from a machine-learned potential)

barrier, reaction energy in eV
CBC.COC(=O)/C=C/CC#N>>COC(=O)/C=C/CC#[N+][BH-](C)C  0.02 ± 0.04  -0.36 ± 0.04
CC(=O)O.COC(=O)/C=C/CC(C)=O>>COC(=O)/C=C/CC(C)(O)OC(C)=O  0.34 ± 0.03  -0.46 ± 0.02
Br.COC(=O)/C=C\C=O>>COC(=O)/C=C\C(O)Br  0.89 ± 0.03  -0.63 ± 0.03
COC(=O)/C=C/CF.[SiH4]>>CO/C(=C/CCF)O[SiH3]  1.52 ± 0.03  -1.17 ± 0.03
COC(=O)/C=C/CF.O=[O+][O-]>>COC(=O)/C(=C/CF)OOO  1.56 ± 0.09  -1.96 ± 0.03
C#CC/C=C\C(=O)OC.Cl>>C=C(Cl)C/C=C\C(=O)OC  1.68 ± 0.03  -1.36 ± 0.03
COC(=O)/C=C/B(O)O.P>>COC(=O)C(P)CB(O)O  1.86 ± 0.03  -1.10 ± 0.03
C#CC/C=C/C(=O)OC.CS>>C#CCC(CC(=O)OC)SC  2.08 ± 0.03  -0.91 ± 0.03
COC(=O)/C=C/C=O.c1ccoc1>>CO/C(O)=C/C(C=O)c1ccoc1  2.15 ± 0.02  +0.08 ± 0.02
CBC.CC/C=C\C(=O)OC>>CBCC(/C=C(\O)OC)CC  2.27 ± 0.03  +0.25 ± 0.03
CN.COC(=O)/C=C/S>>CO/C(=C/CS)OCN  2.41 ± 0.03  +0.55 ± 0.03
CC#C/C=C/C(=O)OC.CS>>CC#CC(/C=C(\O)OC)CS  2.44 ± 0.03  +0.28 ± 0.03
C=C/C=C/C(=O)OC.[SiH4]>>COC(=O)C/C=C/C[SiH3]  2.47 ± 0.03  -1.11 ± 0.03
COC(=O)/C=C\F.c1ccoc1>>COC(=O)CC(F)c1ccco1  2.51 ± 0.09  -1.28 ± 0.04
CNC.COC(=O)/C=C/O>>CNCC(O)/C=C(\O)OC  2.68 ± 0.03  +0.01 ± 0.03